Partners for CC(=O)OCN=C=S: lowest calculated barriers found (electronic energies, gas phase; relative to the pair in contact; products in contact; from a machine-learned potential, ±0.7 kcal/mol)

| partner | products | barrier (kcal/mol) | reaction energy (kcal/mol) |
|---|---|---|---|
| ammonium | CC1=[O+]C(=S)NCO1.N | 15.3 | +14.3 |
| acetaldehyde enolate | C=CO/C([S-])=N\COC(C)=O | 1.4 | -19.1 |
| bromide | CC(=O)OCBr.N#C[S-] | 23.3 | +4.6 |
| methanethiolate | C=C([O-])OCN=C=S.CS | 9.4 | +4.6 |
| chloride | CC(=O)OCCl.N#C[S-] | 22.8 | -2.4 |